Isomers, calculated energies in kJ/mol (electronic energies, gas phase; best shapes found; ±2 kJ/mol)

| isomer | energy |
|---|---|
| C=C=C(F)C(=N)F | 0 |
| C#CC(F)(F)C=N | 35 |
| C#C[C@]1(F)N[C@H]1F | 103 |
| FC1=C=CNC1F | 134 |
| C=C1N2[C@@H](F)[C@]12F | 140 |
| FC1=C[C@@]12N[C@H]2F | 223 |

---

| isomer | energy |
|---|---|
| CC(CC(=O)O)ON | 0 |
| CC1CC(O)(O)NO1 | 27 |
| C=CCC(O)(O)NO | 75 |

---

| isomer | energy |
|---|---|
| C=CC1(C)N=C(O)NN1 | 0 |
| C=CC(C)(N=C=O)NN | 6 |
| C=CC(C)(/N=C/[O-])[NH+]=N | 240 |

---

| isomer | energy |
|---|---|
| C=NC(C)C(=O)C(C)=S | 0 |
| C=C/C(ON=C)=C(/C)S | 172 |
| C=NO/C(=C/C)C(C)=S | 176 |